Easiest reactions found, calculated (gas phase, electronic energies; machine-learned potential, ±9 kJ/mol)

From NC12C=C(OC1=C=O)C2=O
- Nc1cc(=C=O)oc1=C=O: Ea = 3 kJ/mol, reaction energy -398 kJ/mol  (ring opening)